Loss of hydrogen bromide: 12 computed examples (gas phase, electronic energies; closed-shell steps only; machine-learned potential)

(barrier; eV)
S=C(Br)C1=NCC1 | Br.S=C=C1CC=N1 | 2.39 ± 0.02
[OH+]=CBr | Br.C#[O+] | 1.96 ± 0.01
CC(C)(Br)CCl | Br.C=C(C)CCl | 2.21 ± 0.02
C[C@@H](O)[C@@H](O)Br | Br.CC(O)C=O | 1.38 ± 0.02
CC(C)(Br)CCl | Br.CC(C)=CCl | 2.28 ± 0.02
CO[C@@H](N)[C@](O)(S)Br | Br.COC(N)C(O)=S | 1.29 ± 0.02
CC[C@@H](O)[C@H](O)CBr | Br.CCC(O)C(C)=O | 2.24 ± 0.03
C[C@@H](C=O)C[C@H](Br)C(=O)Cl | Br.CC(C=O)/C=C/C(=O)Cl | 2.53 ± 0.03
C=CCC(Br)C=C | Br.C=C=CCC=C | 2.65 ± 0.10
CC[C@@H](O)[C@H](O)CBr | Br.C=C(O)C(O)CC | 2.71 ± 0.03
C=CCC(Br)C=C | Br.C=C/C=C/C=C | 2.08 ± 0.02
CN1NC(Br)O1 | Br.CN1N=CO1 | 0.88 ± 0.02